[1,3] hydrogen shift: 25 computed examples (electronic energies, gas phase; closed-shell steps only)

(barrier; kcal/mol)
CS(=O)CC(=N)OC(F)(F)F>>C[S+](O)/C=C(\[NH-])OC(F)(F)F  47.1 ± 0.8
CSC(=N)CC=O>>CSC(=N)/C=C/O  65.1 ± 0.5
CC(=O)NCC(=N)CN>>C/C(O)=N\CC(=N)CN  48.5 ± 0.6
O=C1CC[C@@H]2N[C@H]12>>OC1=CC[C@@H]2N[C@H]12  74.5 ± 0.5
N=C(CCl)C1CC1>>NC(CCl)=C1CC1  71.9 ± 0.5
CS(=O)CC=N>>C[S+](O)/C=C/[NH-]  46.3 ± 0.4
CC(=S)/N=C(\C)NCBr>>CC(=S)N/C(C)=N/CBr  38.6 ± 0.6
N=C(CBr)C1CO1>>N/C(=C/Br)C1CO1  63.6 ± 0.5
COCC(=N)CN>>CO/C=C(/N)CN  87.5 ± 0.5
COCCC(=N)CCl>>COCC/C(N)=C\Cl  88.3 ± 0.6
NC1=C(Cl)C(=S)CC1>>NC1=C(Cl)C(S)=CC1  63.9 ± 0.6
CC(=N)S>>CC(N)=S  28.1 ± 0.3
CC#CNC(=N)O>>CC#CNC(N)=O  33.7 ± 0.5
CC(=N)Cc1cccs1>>C/C(N)=C\c1cccs1  61.5 ± 0.6
S=C=C1PCS1>>S=CC1=PCS1  55.8 ± 0.5
CP(C)CC(=N)CCl>>CP(C)/C=C(\N)CCl  62.6 ± 0.6
N=C1CCNC1=S>>N=C1CCN=C1S  45.3 ± 0.5
CCC/C=C(/S)Cl>>CCCCC(=S)Cl  54.5 ± 0.5
COC(=O)CC(C)=N>>CO/C(O)=C/C(C)=N  71.1 ± 0.6
CC(=C=CCO)C(=N)S>>CC(=C=CCO)C(N)=S  29.4 ± 0.6
N#CC(=N)C[SiH3]>>N#C/C(N)=C/[SiH3]  61.2 ± 0.4
COC(=O)CC(=N)CN>>COC(=O)/C=C(\N)CN  57.6 ± 0.7
CP(C)C(=N)CCC#N>>CP(C)/C(N)=C\CC#N  89.6 ± 0.7
CC[C@@]1(CCl)O[C@H](S)N1C>>CCC1(CCl)OC([S-])[NH+]1C  28.8 ± 0.7
CC(=S)/N=C(\C)NCBr>>C=C(S)/N=C(\C)NCBr  60.0 ± 0.6